[R]C1COCO1: calculated barriers for 22 substituents R (gas phase, electronic energies; closed-shell steps only; lowest routes found; from a machine-learned potential)

R = benzyl: c1ccc(CC2COCO2)cc1 → COCC(=O)Cc1ccccc1

barrier, reaction energy (eV)
fluoro: 3.32 ± 0.02, -0.23 ± 0.02
methylthio: 3.37 ± 0.02, -0.27 ± 0.02
trimethylsilyl: 3.41 ± 0.03, +0.26 ± 0.03
silyl: 3.42 ± 0.02, +0.20 ± 0.02
trifluoromethoxy: 3.46 ± 0.03, -0.18 ± 0.03
4-methoxyphenyl: 3.59 ± 0.09, -0.07 ± 0.02
2-thienyl: 3.61 ± 0.09, -0.09 ± 0.03
formyl: 3.62 ± 0.09, +0.23 ± 0.01
isopropenyl: 3.65 ± 0.09, -0.01 ± 0.01
cyanomethyl: 3.65 ± 0.09, +0.15 ± 0.02
fluoromethyl: 3.71 ± 0.09, +0.21 ± 0.02
2-oxopropyl: 3.71 ± 0.09, +0.13 ± 0.02
ethynyl: 3.71 ± 0.09, +0.10 ± 0.01
allyl: 3.75 ± 0.09, +0.08 ± 0.01
ethyl: 3.75 ± 0.09, +0.03 ± 0.01
propargyl: 3.75 ± 0.09, +0.11 ± 0.01
benzyl: 3.76 ± 0.09, +0.11 ± 0.02
aminomethyl: 3.76 ± 0.09, +0.09 ± 0.02
tert-butyl: 3.78 ± 0.09, +0.15 ± 0.02
isopropyl: 3.80 ± 0.09, +0.12 ± 0.01
chloromethyl: 3.83 ± 0.09, +0.23 ± 0.02
2-hydroxyethyl: 3.92 ± 0.09, 0.00 ± 0.01